Computed activation energies (gas phase, electronic energies; from a machine-learned potential, ±0.6 kcal/mol)

# C[C@@H]1C[C@@]1(C)OCS

| product | barrier (kcal/mol) | kind |
|---|---|---|
| C=S.C[C@@H]1C[C@@]1(C)O | 38.4 |  |